Calculated reactions (gas phase, no zero-point energy; ±0.5 kcal/mol)

C[C@@]12C[C@]1(C)O2
→ C=C(C)C(C)=O: barrier 19 kcal/mol